Loss of carbon dioxide: 9 computed examples (gas phase, no zero-point energy; products apart; closed-shell steps only; from a machine-learned potential)

barrier, reaction energy in kcal/mol
COC(=O)C(N)(O)CCC(=O)O | CCC(N)(O)C(=O)OC.O=C=O | 74.9 ± 0.8 | -5.2 ± 0.8
O=C1OC[SiH2]S1 | C1[SiH2]S1.O=C=O | 58.6 ± 0.4 | 0.1 ± 0.4
O=C(F)OC(=O)C(=O)OCCl | O=C(F)C(=O)OCCl.O=C=O | 34.4 ± 0.8 | -17.0 ± 0.8
CNC(O)(C(C)=O)C(=O)O | CN/C(O)=C(\C)O.O=C=O | 34.0 ± 0.7 | 4.6 ± 0.7
COC#CC(=O)CC(=O)O | C=C(O)C#COC.O=C=O | 26.7 ± 0.4 | 5.0 ± 0.4
NC(O)(CC=O)C(=O)O | NC(O)CC=O.O=C=O | 83.3 ± 0.6 | -7.8 ± 0.6
NC(O)([SiH3])CC(=O)O | CC(N)(O)[SiH3].O=C=O | 77.2 ± 0.6 | -4.9 ± 0.6
O=C(F)OC(=O)C(=O)OCCl | O=C(F)O[C]OCCl.O=C=O | 45.2 ± 0.8 | 32.0 ± 0.8
NCN1CNCOC1=O | C=NCNCN.O=C=O | 63.2 ± 0.6 | 11.5 ± 0.6